Isomers by computed energy, kcal/mol (electronic energies, gas phase; best shapes found; ±0.7 kcal/mol)

| isomer | energy |
|---|---|
| FC=C=CC1=CCOC1=S | 0.0 |
| FC1=C=CC2=C(OCC2)S1 | 13.8 |
| FC#C/C=C1/CCOC1=S | 18.9 |
| FC=C=C[C@@]12C[C@@H]1OC2=S | 37.6 |

| isomer | energy |
|---|---|
| C/N=C(C)/C=C(/C)S | 0.0 |
| CC1=CC(C)SN1C | 3.4 |
| C/N=C(\C)C(C)C=S | 6.7 |
| C=N/C(C)=C\C(C)S | 7.8 |
| C/C=C\C(C)=[N+](\C)[S-] | 17.7 |

| isomer | energy |
|---|---|
| C=C(SC(=O)Cl)C(C)(C)C | 0.0 |
| CC(C)(C)C(=O)CC(=S)Cl | 4.0 |
| C=C1OC(S)(Cl)CC1(C)C | 7.4 |
| C=C(OC(=S)Cl)C(C)(C)C | 17.8 |
| CC(C)(C)[C@@]12CS[C@]1(Cl)O2 | 31.1 |

| isomer | energy |
|---|---|
| CC(=C=C(N)N)N(C)C | 0.0 |
| CN(C)C#CC(C)(N)N | 10.5 |
| CN(C)/C=C1\CC1(N)N | 12.4 |
| C=[N+](C)/[C-]=C/C(C)(N)N | 35.0 |

| isomer | energy |
|---|---|
| CC1=C(N)C(=O)CC1C | 0.0 |
| C=C1[C@@H](N)C(=O)C[C@H]1C | 15.8 |
| C/C(=C\N)C(C)C=C=O | 35.3 |

| isomer | energy |
|---|---|
| CC1=C(C#N)C(C)NCO1 | 0.0 |
| C=NC(C)/C(C#N)=C(/C)O | 8.8 |
| CC(=O)[C@@]1(C#N)CN[C@H]1C | 16.1 |
| C/C=[NH+]\C/C(C#N)=C(/C)[O-] | 29.9 |
| C=[NH+]C(C)/C(C#N)=C(/C)[O-] | 33.0 |